Computed reactions, easiest found (gas phase, electronic energies; reactants and products apart; closed-shell steps only)

CC1=C2N[C@]2(C=O)O[C@@H](Br)C1

| product | barrier (kJ/mol) | reaction energy (kJ/mol) |
|---|---|---|
| C[C@]12C[C@H](Br)O[C@@]1(C=O)C2=N | 63 ± 9 | -74 ± 3 |

---

FSC1=CC1Br.NC=C=O

| product | barrier (kJ/mol) | reaction energy (kJ/mol) |
|---|---|---|
| N[C@H](SC1=C[C@H]1Br)C(=O)F | 138 ± 9 | -253 ± 3 |
| NC#CO[C@H]1[C@H](Br)[C@@H]1SF | 159 ± 3 | -5 ± 3 |

---

C=CC(Cl)(ON)OCC

| product | barrier (kJ/mol) | reaction energy (kJ/mol) |
|---|---|---|
| C/C=C(\Cl)OCC.N=O | 197 ± 3 | 120 ± 3 |
| C/C=C(/Cl)ON.CC=O | 220 ± 3 | 46 ± 3 |
| C/C=C(\Cl)ON.CC=O | 221 ± 3 | 45 ± 3 |
| C=C.C=CC(O)(Cl)ON | 302 ± 3 | 64 ± 3 |
| C=C=C(Cl)ON.CCO | 345 ± 3 | 174 ± 3 |

---

NC1(CCO)CC=C(CF)C1

| product | barrier (kJ/mol) | reaction energy (kJ/mol) |
|---|---|---|
| N[C@]12C[C@H](CF)[C@H](C1)[C@H](O)C2 | 280 ± 9 | -58 ± 3 |
| C=O.CC1(N)CC=C(CF)C1 | 398 ± 3 | 80 ± 3 |
| C/C(=C\CC(=N)CCO)CF | 409 ± 3 | 27 ± 3 |
| CCO.N=C1CC=C(CF)C1 | 430 ± 3 | 73 ± 3 |

---

C=C(C(C)=O)N(O)C(C)O

| product | barrier (kJ/mol) | reaction energy (kJ/mol) |
|---|---|---|
| C=C(NO)C(C)=O.CC=O | 186 ± 3 | 56 ± 3 |
| C=CN(O)C(=C)C(C)=O.O | 241 ± 3 | 74 ± 3 |
| C/C(O)=C1\CON1C(C)O | 262 ± 9 | 83 ± 3 |

---

C=C1CCC1(C)SCC

| product | barrier (kJ/mol) | reaction energy (kJ/mol) |
|---|---|---|
| CC1=C(C)CC1.CC=S | 175 ± 3 | 88 ± 3 |
| C#CCCC(C)SCC | 438 ± 3 | 45 ± 3 |
| C#CC(C)(CC)SCC | 439 ± 3 | 44 ± 3 |

---

CS/C=C(\C)Br.NCCCON

| product | barrier (kJ/mol) | reaction energy (kJ/mol) |
|---|---|---|
| CS[C@H](NOCCCN)[C@H](C)Br | 213 ± 4 | -96 ± 4 |

---

C=NC1CS1.CC#CC(C)=S

| product | barrier (kJ/mol) | reaction energy (kJ/mol) |
|---|---|---|
| CC#CC(C)SC/N=C1/CS1 | 115 ± 4 | -63 ± 3 |
| C=C=C(CNC1CS1)C(C)=S | 116 ± 3 | -89 ± 3 |
| C/C=C(/C/N=C1/CS1)C(C)=S | 137 ± 3 | -129 ± 3 |
| C=NC1(C(C)=C=C(C)S)CS1 | 223 ± 3 | -93 ± 3 |

---

C=CN1CP(O)CC1=C

| product | barrier (kJ/mol) | reaction energy (kJ/mol) |
|---|---|---|
| C=C1CP2CN1C(C)O2 | 160 ± 3 | -7 ± 3 |
| OP1C=C2CCCN2C1 | 330 ± 3 | -69 ± 3 |
| C#CCP(O)C/N=C\C | 331 ± 3 | 122 ± 3 |

---

C=NC/C(CC)=N\SC

| product | barrier (kJ/mol) | reaction energy (kJ/mol) |
|---|---|---|
| C=NCC(=N)CC.C=S | 238 ± 3 | 82 ± 3 |

---

C=C(O)N(C/N=C/S)C(C)=O

| product | barrier (kJ/mol) | reaction energy (kJ/mol) |
|---|---|---|
| CC(=O)N1CNC(S)CC1=O | 121 ± 3 | -118 ± 3 |
| C=C(O)N(CNC=S)C(C)=O | 123 ± 3 | -46 ± 3 |
| C=NC(S)C/C(O)=N\C(C)=O | 156 ± 3 | -27 ± 3 |
| C=NC(S)O/C(C)=N/C(=C)O | 191 ± 3 | 84 ± 3 |
| CC(=O)N(C/N=C/S)C(C)=O | 215 ± 3 | -78 ± 3 |
| CC(=O)N1CN(CS)CC1=O | 248 ± 3 | -93 ± 3 |
| C=C(O)N(C/N=C/S)C(=C)O | 300 ± 3 | 105 ± 3 |

---

C=C1NCCCC1C#N

| product | barrier (kJ/mol) | reaction energy (kJ/mol) |
|---|---|---|
| C=CCC(C#N)C(C)=N | 295 ± 3 | 49 ± 3 |
| C=C=NCCCC=C=N | 331 ± 3 | 208 ± 3 |
| C=C1NCCCC12C=N2 | 341 ± 9 | 174 ± 3 |
| C=CCNC(=C)C=C=N | 353 ± 3 | 183 ± 3 |
| C=C1N=C=CCCCN1 | 411 ± 3 | 162 ± 3 |
| C=C1C2CCCN1C2=N | 423 ± 3 | 147 ± 3 |